Calculated relative energies of isomers, kJ/mol (gas phase, no zero-point energy; best shapes found)

COC#CN(C)CNO < COC1[C]N(C)C[NH+]1[O-] < COC=C=[N+](C)CN[O-]
0, 20 ± 3, 96 ± 9

---

C=C(C)C(C)(C)/C(Cl)=N\O < CC(C)(C)C1(C)ON=C1Cl < C/C(=C(\Cl)N=O)C(C)(C)C
0, 8 ± 3, 46 ± 3

---

C[C@@H]1[C@@H](N)[C@H]1/C=N\O < C[C@@H](CN)[C@H]1C=NO1 < CC(/C=C/N=O)CN < CC(C=C=NO)CN
0, 35 ± 2, 38 ± 2, 47 ± 2

---

O=C1CCC(S)=N1 < C[C@@H]1S[C@@H]1N=C=O < O=C=NC1CCS1 < C=CC(S)N=C=O < N#COC/C=C/S
0, 50 ± 2, 56 ± 2, 74 ± 2, 173 ± 2

---

CC1(C)BNC1(C)F < B=NC(C)(F)C(C)C < BNC(C)(F)C(=C)C
0, 14 ± 2, 18 ± 2

---

C=C/C(=C/OC)CC < CCC1CC=C1OC ≈ CCC1=C(OC)CC1 < CC[C@@]12C[C@@H]1[C@H]2OC
0, 25 ± 1, 25 ± 1, 118 ± 1

---

CC(N)(C=O)C=S < NC(C=O)/C=C/S < N/C(=C\O)CC=S < N[C@@]1(C=O)C[C@@H]1S < NC(=C=O)CCS < N[C@@]12C[C@@H]1S[C@H]2O
0, 14 ± 2, 18 ± 2, 23 ± 2, 31 ± 2, 62 ± 2

---

N=C(CC1CC1)C(=O)Cl < N/C(=C/C1CC1)C(=O)Cl < OC1(Cl)N=C1CC1CC1
0, 6 ± 3, 140 ± 3

---

C=C(O)C(F)N(N)C(C)=O < C[C@@H]1OCC(=O)[C@H](F)N1N < C[C@@H]1OC=C(O)[C@H](F)N1N < C=COCC(=O)C(F)NN < CC1OCC2(O)[C-](F)[N+]12N < CC(N=[NH2+])OC/C([O-])=C/F
0, 64 ± 3, 83 ± 3, 137 ± 3, 304 ± 3, 308 ± 9

---

C=C(C=O)C(C)CN < CC1CNC/C1=C/O < CC1C[NH2+]C/C1=C\[O-]
0, 4 ± 2, 139 ± 2